Easiest reactions found, calculated (gas phase, electronic energies; products apart; from a machine-learned potential)

reaction, barrier, reaction energy (kcal/mol)
C=C(S)C1(C(C)=S)CCC1=O>>C[C@@H]1SCC(=S)[C@]12CCC2=O,47 ± 2,-17 ± 1
C=C(S)C1(C(C)=S)CCC1=O>>C[C@@]1(S)CC(=S)[C@]12CCC2=O,54 ± 1,1 ± 1
C=C(S)C1(C(C)=S)CCC1=O>>C=C=S.CC(=S)C1CCC1=O,83 ± 1,25 ± 1
C=C(S)C1(C(C)=S)CCC1=O>>C=C(S)C1(C(C)=S)CC=C1O,87 ± 1,15 ± 1
CC[C@@H](O)[C@@H](Br)/N=N/C>>CCC=O.CN/N=C\Br,35 ± 1,12 ± 1
CC[C@@H](O)[C@@H](Br)/N=N/C>>Br.CCC(=O)C/N=N/C,52 ± 1,7 ± 1
CC[C@@H](O)[C@@H](Br)/N=N/C>>C/C=C/O.CN/N=C/Br,53 ± 1,26 ± 1
CC[C@@H](O)[C@@H](Br)/N=N/C>>Br.C=N/N=C/C(O)CC,54 ± 2,12 ± 1
CC[C@@H](O)[C@@H](Br)/N=N/C>>CCC(O)/C(Br)=N\NC,64 ± 1,1 ± 1
CC[C@@H](O)[C@@H](Br)/N=N/C>>C=NN[C@H](Br)[C@H](O)CC,66 ± 1,-5 ± 1
CC[C@@H](O)[C@@H](Br)/N=N/C>>CC/C=C(Br)/N=N/C.O,66 ± 1,16 ± 1
C[C@@H]1CO[C@H]1SC=O>>CC(C=S)COC=O,42 ± 1,-16 ± 1
C[C@@H]1CO[C@H]1SC=O>>CC1=COC1.OC=S,48 ± 1,30 ± 1
C[C@@H]1CO[C@H]1SC=O>>C=CC.O=CSC=O,60 ± 1,4 ± 1
C[C@@H]1CO[C@H]1SC=O>>C/C=C/SC=O.C=O,61 ± 2,10 ± 1
C[C@@H]1CO[C@H]1SC=O>>CC1COC1.O=C=S,62 ± 1,-9 ± 1